Easiest reactions found, calculated (gas phase, no zero-point energy; products apart; closed-shell steps only; from a machine-learned potential)

Reactions of C/N=C\[C@@]12C[C@@H]1C2=S

| product | barrier (kcal/mol) | reaction energy (kcal/mol) | kind |
|---|---|---|---|
| C=CC(=C=S)/C=N\C | 35.4 ± 0.6 | -20.5 ± 0.6 |  |
| C=C(C=C=S)/C=N\C | 41.9 ± 0.6 | -18.8 ± 0.6 |  |
| C=N/C=C1\CCC1=S | 50.9 ± 0.6 | -23.1 ± 0.6 |  |
| C=N/C=C1/CC1C=S | 51.5 ± 2.1 | -4.3 ± 0.6 |  |
| CN/C=C1\C=CC1=S | 56.3 ± 0.6 | -16.5 ± 0.6 |  |

Reactions of CN(O)[C@@H]1C[C@@](C)(S)C1=S

| product | barrier (kcal/mol) | reaction energy (kcal/mol) | kind |
|---|---|---|---|
| CC(=S)CC(C=S)N(C)O | 50.7 ± 2.1 | 2.3 ± 0.7 |  |
| C=N[C@@H]1C[C@@](C)(S)C1=S.O | 62.3 ± 0.7 | -19.8 ± 0.7 | loss of water |
| C=C(S)CC(C=S)N(C)O | 67.4 ± 0.7 | 6.5 ± 0.7 |  |
| CC(=S)C(=S)C(C)N(C)O | 72.2 ± 0.7 | -2.0 ± 0.7 |  |

Reactions of CCC/C=C\CF

| product | barrier (kcal/mol) | reaction energy (kcal/mol) | kind |
|---|---|---|---|
| C=C.C=CCCF | 60.0 ± 0.5 | 25.3 ± 0.5 | loss of ethylene |
| C=C/C=C/CC.F | 61.0 ± 0.6 | 6.3 ± 0.5 | loss of hydrogen fluoride |
| C=C/C=C\CC.F | 64.2 ± 0.5 | 7.5 ± 0.5 | loss of hydrogen fluoride |
| FCCC1CCC1 | 97.6 ± 0.5 | 2.9 ± 0.5 |  |

Reactions of C=C(C)C(N)/N=C(\C)CN

| product | barrier (kcal/mol) | reaction energy (kcal/mol) | kind |
|---|---|---|---|
| C=C(CN)[N-]C([NH3+])C(=C)C | 47.7 ± 0.7 | 45.7 ± 0.8 | [1,5] hydrogen shift |
| C=C=C.CC(CN)/N=C/N | 67.1 ± 0.7 | 28.1 ± 0.7 |  |
| C#CC.CC(CN)/N=C\N | 73.9 ± 0.7 | 29.1 ± 0.7 |  |